Lowest calculated barriers found (electronic energies, gas phase; reactants and products apart; closed-shell steps only; from a machine-learned potential)

reaction, barrier, reaction energy (kJ/mol)
N#C[C@@]12CCN[C@@H](C=CO1)C2 -> N#C/C(=C/CN)C/C=C\C=O | 308 ± 3 | 74 ± 3
N#C[C@@]12CCN[C@@H](C=CO1)C2 -> N#CC12CC[NH+]3[C-](CO1)C3C2 | 315 ± 3 | 277 ± 3
N#C[C@@]12CCN[C@@H](C=CO1)C2 -> C=N[C@H]1C=CO[C@](C)(C#N)C1 | 371 ± 9 | 57 ± 3
N#C[C@@]12CCN[C@@H](C=CO1)C2 -> CC1(C#N)CC/N=C\C=C/O1 | 453 ± 3 | 80 ± 3
NC(O)/C(O)=C\O -> N/C=C(\O)C=O.O | 112 ± 2 | -25 ± 2
NC(O)/C(O)=C\O -> N.O=C/C(O)=C\O | 159 ± 2 | 26 ± 2
NC(O)/C(O)=C\O -> N=C/C(O)=C\O.O | 249 ± 2 | 31 ± 2
NC(O)/C(O)=C\O -> NC(O)C(=O)CO | 267 ± 2 | -44 ± 2
COC[C@@H](C)[C@]1(C)CO1 -> C=C(CO)C(C)COC | 250 ± 2 | -32 ± 2
C=C(S)CCS -> C=C(C)S.C=S | 158 ± 2 | 112 ± 2
C=C(S)CCS -> CC1(S)CCS1 | 188 ± 9 | -12 ± 2
C=C(S)CCS -> CC(=S)CCS | 237 ± 2 | -16 ± 2
C=C(S)CCS -> C=CC(=C)S.S | 304 ± 2 | 80 ± 2
C=C(S)CCS -> C=C=S.CCS | 334 ± 2 | 103 ± 2
C=C1ON[SiH2]C/C1=C\OC -> C=C(O)/C(=C/OC)C[SiH]=N | 207 ± 9 | -84 ± 3
C=C1ON[SiH2]C/C1=C\OC -> CO/C=C1\C[SiH2]N2OC12C | 267 ± 3 | -7 ± 3
C=C1ON[SiH2]C/C1=C\OC -> C=C=C(COC)C[SiH2]N=O | 290 ± 3 | 191 ± 9
CC(=O)C(Cl)Br.O=C=NN1C2=C1O2 -> CC(=O)[C@@](Cl)(Br)[C@@H]1O[C]N1N=C=O | 64 ± 4 | -276 ± 4
CC(=O)C(Cl)Br.O=C=NN1C2=C1O2 -> C=C(OC(=O)NN1[C]O[C]1)C(Cl)Br | 140 ± 4 | -36 ± 4